Computed reactant, transition state and product (electronic energies, gas phase; ±0.5 kcal/mol)

CN(C)c1cc(P(C)C)n[nH]1 → CN(C)c1cc(P(C)C)[nH]n1 ([1,5] hydrogen shift)

Reactant (Å):
C -0.82 -0.10 0.53
C -0.81 -0.52 -0.79
N 0.29 0.04 -1.35
N 0.99 0.81 -0.49
C 0.32 0.73 0.66
N -1.71 -1.28 -1.51
C -2.59 -2.09 -0.68
C -1.16 -1.99 -2.65
P 0.87 1.56 2.18
C 1.48 3.14 1.46
C 2.49 0.72 2.40
H -1.53 -0.34 1.29
H 0.59 -0.02 -2.30
H -3.11 -1.45 0.03
H -2.05 -2.86 -0.13
H -3.34 -2.56 -1.32
H -1.96 -2.55 -3.14
H -0.37 -2.70 -2.37
H -0.77 -1.29 -3.38
H 2.14 2.96 0.61
H 2.01 3.69 2.23
H 0.63 3.74 1.13
H 3.04 1.21 3.20
H 2.32 -0.32 2.69
H 3.08 0.74 1.49

Transition state (Å), 45.9 kcal/mol above it:
C -0.84 -0.02 0.47
C -0.86 -0.45 -0.87
N 0.17 0.08 -1.56
N 0.95 0.88 -0.57
C 0.31 0.74 0.61
N -1.79 -1.24 -1.50
C -2.61 -2.07 -0.64
C -1.37 -1.86 -2.75
P 0.94 1.47 2.16
C 1.55 3.07 1.51
C 2.54 0.57 2.25
H -1.55 -0.24 1.24
H 1.31 -0.15 -1.15
H -3.10 -1.46 0.11
H -2.03 -2.85 -0.14
H -3.38 -2.54 -1.25
H -2.25 -2.27 -3.24
H -0.65 -2.66 -2.59
H -0.92 -1.11 -3.39
H 2.18 2.94 0.63
H 2.13 3.57 2.30
H 0.71 3.71 1.26
H 3.13 0.98 3.07
H 2.35 -0.48 2.47
H 3.10 0.65 1.32

Product (Å), at -2.5 kcal/mol:
C -0.85 -0.07 0.50
C -0.90 -0.46 -0.86
N 0.22 -0.12 -1.50
N 0.96 0.52 -0.56
C 0.36 0.57 0.66
N -1.94 -1.09 -1.53
C -2.79 -1.92 -0.69
C -1.57 -1.70 -2.79
P 1.07 1.27 2.16
C 1.67 2.89 1.53
C 2.67 0.37 2.21
H -1.59 -0.21 1.27
H 1.86 0.86 -0.82
H -3.22 -1.32 0.11
H -2.24 -2.76 -0.24
H -3.60 -2.31 -1.30
H -2.47 -2.06 -3.28
H -0.87 -2.53 -2.66
H -1.09 -0.95 -3.42
H 2.32 2.80 0.66
H 2.23 3.39 2.32
H 0.82 3.52 1.27
H 3.28 0.77 3.03
H 2.48 -0.68 2.41
H 3.24 0.46 1.29

Changing bonds at start, saddle and product (Å; atoms numbered as listed): N3-H13 1.00, 1.23, 2.03; N4-H13 2.04, 1.24, 1.00


C/C=C/C(C)(O)OC → C/C=C/C(C)=O.CO (loss of methanol)

Reactant (Å):
C 1.49 -0.81 2.41
C 1.21 -0.34 1.02
C 0.03 -0.49 0.41
C -0.28 -0.03 -0.98
C -0.66 -1.19 -1.88
O 0.85 0.65 -1.49
O -1.42 0.82 -1.00
C -1.31 1.96 -0.16
H 0.62 -1.28 2.86
H 2.31 -1.53 2.42
H 1.80 0.02 3.05
H 2.01 0.15 0.49
H -0.79 -0.98 0.92
H 0.18 -1.87 -1.97
H -0.95 -0.82 -2.86
H -1.51 -1.73 -1.45
H 0.64 0.89 -2.39
H -0.40 2.51 -0.36
H -1.34 1.68 0.90
H -2.17 2.58 -0.39

Transition state (Å), 42.0 kcal/mol above it:
C 1.71 -0.44 2.34
C 1.35 -0.20 0.91
C 0.20 -0.56 0.34
C -0.05 -0.34 -1.10
C -0.80 -1.44 -1.80
O 0.83 0.34 -1.80
O -1.19 1.00 -1.25
C -1.37 1.85 -0.13
H 0.90 -0.94 2.87
H 2.61 -1.05 2.41
H 1.92 0.50 2.84
H 2.08 0.29 0.28
H -0.56 -1.08 0.91
H -0.12 -2.27 -1.93
H -1.12 -1.09 -2.78
H -1.66 -1.77 -1.22
H -0.14 1.15 -1.80
H -0.42 2.11 0.33
H -2.00 1.36 0.61
H -1.87 2.76 -0.47

Product (Å), at 1.7 kcal/mol:
C 2.89 -1.12 2.29
C 2.00 -0.55 1.24
C 0.90 -1.15 0.78
C 0.05 -0.52 -0.26
C -1.11 -1.33 -0.75
O 0.30 0.59 -0.70
O -1.79 1.61 -2.36
C -2.38 2.64 -1.60
H 2.52 -2.08 2.64
H 3.90 -1.26 1.89
H 2.98 -0.44 3.14
H 2.25 0.42 0.83
H 0.60 -2.12 1.15
H -0.73 -2.22 -1.25
H -1.73 -0.75 -1.44
H -1.71 -1.67 0.10
H -0.98 1.35 -1.91
H -2.52 2.35 -0.56
H -3.35 2.85 -2.03
H -1.78 3.56 -1.63

Bond lengths, start to saddle to product (Å; atoms in order): C4-O7 1.42, 1.76, 3.50; O6-H17 0.96, 1.26, 1.91; O7-H17 2.49, 1.20, 0.97